Calculated reactions (electronic energies, gas phase; relative to separate molecules; products apart, ions in contact; closed-shell steps only; machine-learned potential)

C(C(C1CCO1)=[CH2:2])=[CH2:1]>>C1=C(C2CCO2)[CH2:2][CH2:1]1
formed C1–C2
activation energy 201 ± 2 kJ/mol, energy change 44 ± 1 kJ/mol

C=CC(=C)[CH:1]1[CH2:2][CH2:3][O:4]1>>C=CC(=C)[CH:1]=[CH2:2].[CH2:3]=[O:4]
broken C1–O4, C2–C3
activation energy 241 ± 8 kJ/mol, energy change 47 ± 1 kJ/mol

C=CC(=C)[CH:1]1[CH2:2][CH2:3][O:4]1>>C=CC(=C)[CH:1]=[O:4].[CH2:2]=[CH2:3]
broken C1–C2, C3–O4
activation energy 266 ± 1 kJ/mol, energy change 23 ± 1 kJ/mol

C=CC(=C)[CH:1]1[CH2:2]C[O:3]1>>C=CC(=C)/[CH:1]=[CH:2]/C[OH:3]
broken C1–O3, C2–H4; formed O3–H4
activation energy 391 ± 1 kJ/mol, energy change -35 ± 1 kJ/mol

---

CC(O)[P:1](CO)[CH2:2][F:3]>>CC(O)[P:1](CO)(=[CH2:2])[F:3]
broken C2–F3; formed P1–F3
activation energy 259 ± 2 kJ/mol, energy change -41 ± 2 kJ/mol

CC(O)[P:1](CF)[CH2:2][OH:3]>>CC(O)[P:1](CF)(=[CH2:2])[OH:3]
broken C2–O3; formed P1–O3
activation energy 287 ± 3 kJ/mol, energy change -6 ± 2 kJ/mol

C[CH:1]([OH:2])[P:3](CO)CF>>C[CH:1]=[P:3](CO)(CF)[OH:2]
broken C1–O2; formed O2–P3
activation energy 287 ± 2 kJ/mol, energy change 20 ± 2 kJ/mol

OCP(CF)[CH:2]([CH3:1])[OH:3]>>OCP(CF)[CH:2]=[CH2:1].[OH2:3]
broken C1–H4, C2–O3; formed O3–H4
activation energy 289 ± 2 kJ/mol, energy change 56 ± 2 kJ/mol

C[CH:1]([OH:2])[P:3](CO)CF>>C[CH:1]=[O:2].OC[PH:3]CF
broken C1–P3, O2–H4; formed P3–H4
activation energy 333 ± 2 kJ/mol, energy change 62 ± 2 kJ/mol

---

N#C[CH-][CH2:1][S:2]OO>>N#CC=[CH2:1].OO[S-:2]
broken C1–S2
activation energy 14 ± 2 kJ/mol, energy change 11 ± 2 kJ/mol

---

C=C/[C:1](S)=[CH:2]/S.NN1COC1[SH:3]>>C=C[C@@:1](S)([CH2:2]S)[S:3][C@@H]1OCN1N
broken S3–H4; formed C1–S3, C2–H4
activation energy 169 ± 9 kJ/mol, energy change -52 ± 4 kJ/mol